Computed barriers for different R in [R]CC(N)(O)C(=C)C (loss of water) (gas phase, no zero-point energy; products apart; closed-shell steps only; lowest routes found)

R = acetamido: C=C(C)C(N)(O)CNC(C)=O → C=C(C)C(=N)CNC(C)=O.O

| R | barrier (kcal/mol) | reaction energy (kcal/mol) |
|---|---|---|
| tert-butyl | 49.4 ± 0.8 | 6.6 ± 0.8 |
| 4-cyanophenyl | 53.8 ± 1.1 | 10.4 ± 1.1 |
| acetamido | 58.6 ± 0.8 | 11.7 ± 0.8 |
| H | 50.2 ± 0.5 | 7.6 ± 0.5 |
| 2-oxopropyl | 44.8 ± 0.8 | 8.6 ± 0.8 |